Hydrogen transfer between molecules, calculated (electronic energies, gas phase; relative to separate molecules; from a machine-learned potential)

barrier in kcal/mol
CC(=O)CC=N.[CH2-][S+](C)C>>C/C([O-])=C/C=N.C[S+](C)C  6.2 ± 0.7
C=C(N)C1NS1.C=C1C=C(S)O1>>C=C1C=C([S-])O1.CC(=[NH2+])C1NS1  10.1 ± 0.9
CC(=O)CC=N.[CH2-][S+](C)C>>C=C([O-])CC=N.C[S+](C)C  17.2 ± 0.7
CPC(N)=C=S.NSCCl>>CP/C(N)=C\[S-].N=[S+]CCl  35.3 ± 2.1
BrC1CNSC1.C=C(F)N=O>>BrC1C=[S+]NC1.C=C(F)[N-]O  36.3 ± 2.1
C=C(CF)N=N.CC1(Cl)CSC1>>C=C(CF)[N-]N.CC1(Cl)C=[S+]C1  45.8 ± 2.2
C/C=C(\N)OP.C=CSCBr>>C/C=C(\[NH-])OP.C/C=[S+]/CBr  50.5 ± 0.8